Calculated reactions, lowest barriers found (gas phase, no zero-point energy; products apart; closed-shell steps only; machine-learned potential)

reactant: C=C(C)C(=C=NC)CN
product: C=NC1=C(CN)C1(C)C
barrier: 58.4 ± 0.7 kcal/mol
reaction energy: +28.7 ± 0.6 kcal/mol

reactant: C=C(C)C(=C=NC)CN
product: C=C(C)C=C=NC.C=N
barrier: 78.8 ± 0.6 kcal/mol
reaction energy: +22.8 ± 0.6 kcal/mol

reactant: C=C(C)C(=C=NC)CN
product: C=C(C)C#CN(C)CN
barrier: 79.8 ± 0.6 kcal/mol
reaction energy: +15.8 ± 0.7 kcal/mol

* * *

reactant: CC1COC=NC1=N
product: C=CC.N=C=NC=O
barrier: 58.1 ± 0.6 kcal/mol
reaction energy: +30.2 ± 0.6 kcal/mol

reactant: CC1COC=NC1=N
product: C=C(C)C(=N)/N=C\O
barrier: 83.2 ± 0.6 kcal/mol
reaction energy: +2.2 ± 0.6 kcal/mol

reactant: CC1COC=NC1=N
product: C=CCOCN=C=N
barrier: 84.1 ± 0.6 kcal/mol
reaction energy: +34.1 ± 0.6 kcal/mol

reactant: CC1COC=NC1=N
product: C=C(C)C(=N)NC=O
barrier: 84.7 ± 0.6 kcal/mol
reaction energy: -2.6 ± 0.6 kcal/mol

reactant: CC1COC=NC1=N
product: C=NC(=N)C(C)C=O
barrier: 87.7 ± 0.6 kcal/mol
reaction energy: +17.9 ± 0.6 kcal/mol

reactant: CC1COC=NC1=N
product: N[C@]12C[C@H]1COC=N2
barrier: 94.5 ± 2.1 kcal/mol
reaction energy: +18.9 ± 0.6 kcal/mol

reactant: CC1COC=NC1=N
product: CCCO/C=N\C#N
barrier: 102.6 ± 0.6 kcal/mol
reaction energy: +13.6 ± 0.6 kcal/mol

* * *

reactant: F[C@]1(Br)[C@H]2S[C@H]21
product: F/C(Br)=C/C=S
barrier: 36.4 ± 2.0 kcal/mol
reaction energy: -27.2 ± 0.5 kcal/mol

reactant: F[C@]1(Br)[C@H]2S[C@H]21
product: F[C@]12S[C@H]1[C@@H]2Br
barrier: 52.2 ± 0.4 kcal/mol
reaction energy: +5.9 ± 0.4 kcal/mol

* * *

reactant: CC1=CC[C@]2(C[C@@H]2O)O1
product: CC(=O)/C=C\[C@@H]1C[C@@H]1O
barrier: 69.7 ± 0.4 kcal/mol
reaction energy: -2.7 ± 0.4 kcal/mol

* * *

reactant: BNN(O)C([SiH3])(C=C)CO
product: OCC1([SiH3])CCBNN1O
barrier: 31.6 ± 0.7 kcal/mol
reaction energy: -23.1 ± 0.7 kcal/mol

reactant: BNN(O)C([SiH3])(C=C)CO
product: B/N=N/C([SiH3])(C=C)CO.O
barrier: 62.6 ± 0.7 kcal/mol
reaction energy: -5.2 ± 0.7 kcal/mol

reactant: BNN(O)C([SiH3])(C=C)CO
product: B=N.C=CC([SiH3])(CO)N=O.[H][H]
barrier: 67.8 ± 0.7 kcal/mol
reaction energy: +38.5 ± 0.7 kcal/mol

reactant: BNN(O)C([SiH3])(C=C)CO
product: BNN(O)[C@]1([SiH3])CO[C@@H]1C
barrier: 72.4 ± 0.7 kcal/mol
reaction energy: +8.2 ± 0.7 kcal/mol

* * *

reactant: [C-]#[N+]/C=C(\N)N=O
product: [C-]#[N+][C]/C(N)=N\O
barrier: 51.4 ± 0.5 kcal/mol
reaction energy: +48.7 ± 2.1 kcal/mol

reactant: [C-]#[N+]/C=C(\N)N=O
product: O=Nc1cnc[nH]1
barrier: 52.3 ± 0.5 kcal/mol
reaction energy: -34.1 ± 0.5 kcal/mol

reactant: [C-]#[N+]/C=C(\N)N=O
product: C#[N+][CH-]C(=N)N=O
barrier: 54.6 ± 0.5 kcal/mol
reaction energy: +32.2 ± 0.5 kcal/mol

* * *

reactant: CNOC(C)(N=O)OC
product: C=O.CNO/C(C)=N/O
barrier: 44.5 ± 0.6 kcal/mol
reaction energy: -4.2 ± 0.6 kcal/mol

reactant: CNOC(C)(N=O)OC
product: C=C(N=O)ONC.CO
barrier: 71.3 ± 0.6 kcal/mol
reaction energy: +22.0 ± 0.6 kcal/mol

* * *

reactant: CC1(F)C[SiH2]C1=O
product: C=C(C)C(=O)[SiH2]F
barrier: 38.1 ± 0.5 kcal/mol
reaction energy: -46.7 ± 0.5 kcal/mol

reactant: CC1(F)C[SiH2]C1=O
product: C=C(C)F.O=C=[SiH2]
barrier: 50.4 ± 0.6 kcal/mol
reaction energy: +30.7 ± 0.5 kcal/mol

reactant: CC1(F)C[SiH2]C1=O
product: CC1=C[SiH2]C1=O.F
barrier: 54.9 ± 0.5 kcal/mol
reaction energy: +5.2 ± 0.5 kcal/mol

reactant: CC1(F)C[SiH2]C1=O
product: C=C1C[SiH2]C1=O.F
barrier: 56.4 ± 0.5 kcal/mol
reaction energy: +13.6 ± 0.5 kcal/mol

reactant: CC1(F)C[SiH2]C1=O
product: CC(F)C[SiH]=C=O
barrier: 69.1 ± 0.6 kcal/mol
reaction energy: +3.5 ± 0.5 kcal/mol